Lowest calculated barriers found (gas phase, electronic energies; products apart; closed-shell steps only)

reaction, barrier, reaction energy (kJ/mol)
CSCN(C)C(=O)COC(F)(F)F >> C=NC.CSC(=O)COC(F)(F)F  298 ± 9  +108 ± 4
CSCN(C)C(=O)COC(F)(F)F >> CSC[NH+](C)/C([O-])=C/OC(F)(F)F  308 ± 4  +176 ± 4
CSCN(C)C(=O)COC(F)(F)F >> C/N=C\SC.O[C]COC(F)(F)F  428 ± 4  +342 ± 4
CC(=O)N(C)Cc1ccc(Cl)cc1 >> C=C1C=CC(Cl)=CC1O/C(C)=N/C  296 ± 4  +199 ± 4
COCN(C)C(=O)CC1CCC1 >> C=C.C=CCC(=O)N(C)COC  287 ± 9  +97 ± 4
COCN(C)C(=O)CC1CCC1 >> COCN(C)/C(O)=C/C1CCC1  290 ± 4  +97 ± 4
COCN(C)C(=O)CC1CCC1 >> C=NCOC.O=CCC1CCC1  385 ± 4  +161 ± 4
COCN(C)C(=O)CC1CCC1 >> C=CCCCC(=O)N(C)COC  426 ± 4  -19 ± 4
CN(C[N+](=O)[O-])C(=O)CN >> C=NC.NCC(=O)ON=O  170 ± 3  +109 ± 3
CN(C[N+](=O)[O-])C(=O)CN >> CN(CON=O)C(=O)CN  197 ± 3  +5 ± 3
CN(C[N+](=O)[O-])C(=O)CN >> C=[N+](C)/C([O-])=C\N.O=NO  257 ± 3  +252 ± 3
CN(C[N+](=O)[O-])C(=O)CN >> NCC(=O)N1CON(O)C1  258 ± 9  +36 ± 3
CN(C[N+](=O)[O-])C(=O)CN >> CN(/C=[N+](\[O-])O)C(=O)CN  284 ± 3  +64 ± 3
CN(C[N+](=O)[O-])C(=O)CN >> C=NC(=O)CN.CON=O  367 ± 3  +129 ± 3